Isomers by computed energy, kcal/mol (electronic energies, gas phase; best shapes found; ±0.5 kcal/mol)

CC1(Br)ONC1=S < CC1(Br)ON=C1S < CC1=C(SBr)NO1 < CC1(Br)S/C1=[NH+]/[O-]
0, 1, 8, 17